Easiest reactions found, calculated (gas phase, electronic energies; relative to separate molecules; from a machine-learned potential, ±4 kJ/mol)

Reactions of C=C=C1NC1=O.SC/C=C1/CO1
* C=C(C1=NC1=O)[C@H](CS)[C@@H]1CO1, barrier 100 kJ/mol; energy change -241 kJ/mol
* C=C=C1N=C1O[C@H](CS)[C@@H]1CO1, barrier 156 kJ/mol; energy change -68 kJ/mol